CC(C)(C)CS(=O)(=O)Cl with 4 partners: lowest calculated barriers found (gas phase, electronic energies; reactants and products apart; closed-shell steps only; machine-learned potential, ±0.8 kcal/mol)

hydrogen fluoride: CC(C)(C)CS(=O)(O)(F)Cl, barrier 34.1 kcal/mol, ΔE 28.4 kcal/mol
ammonia: CC(C)(C)C=S(=O)(O)Cl.N, barrier 37.7 kcal/mol, ΔE 43.7 kcal/mol
formic acid: CC(C)(C)C=S(=O)(Cl)OC(O)O, barrier 49.8 kcal/mol, ΔE 45.6 kcal/mol
cyclopentadiene: CC(C)(C)C(C1CC=CC1)S(=O)(=O)Cl, barrier 73.8 kcal/mol, ΔE -15.1 kcal/mol